Easiest reactions found, calculated (gas phase, no zero-point energy; products apart; closed-shell steps only; from a machine-learned potential)

Reactant: Nc1ccc(C(=O)CC(=O)C2CCC2)cc1
Product: N=C1C=CC(C(=O)CC(=O)C2CCC2)=CC1
Reaction energy: 122 ± 5 kJ/mol
Barrier: 348 ± 5 kJ/mol

Reactant: O=C([SiH3])CC(=O)C(F)(F)F
Product: C=C(O[SiH3])C(F)(F)F.[C-]#[O+]
Reaction energy: -75 ± 3 kJ/mol
Barrier: 94 ± 3 kJ/mol

Reactant: O=C([SiH3])CC(=O)C(F)(F)F
Product: O=C(C[SiH3])C(F)(F)F.[C-]#[O+]
Reaction energy: -31 ± 3 kJ/mol
Barrier: 176 ± 3 kJ/mol

Reactant: O=C([SiH3])CC(=O)C(F)(F)F
Product: C=C(O)C(F)(F)F.O=C=[SiH2]
Reaction energy: 129 ± 3 kJ/mol
Barrier: 211 ± 3 kJ/mol

Reactant: O=C([SiH3])CC(=O)C(F)(F)F
Product: O=C(/C=C(/O)[SiH3])C(F)(F)F
Reaction energy: -17 ± 3 kJ/mol
Barrier: 229 ± 3 kJ/mol

Reactant: O=C([SiH3])CC(=O)C(F)(F)F
Product: O=C(/C=C(\O)[SiH3])C(F)(F)F
Reaction energy: -33 ± 3 kJ/mol
Barrier: 236 ± 3 kJ/mol

Reactant: O=C([SiH3])CC(=O)C(F)(F)F
Product: O=C(CC(O)=[SiH2])C(F)(F)F
Reaction energy: 104 ± 3 kJ/mol
Barrier: 254 ± 3 kJ/mol

Reactant: O=C([SiH3])CC(=O)C(F)(F)F
Product: O=C([SiH3])/C=C(\O)C(F)(F)F
Reaction energy: -21 ± 3 kJ/mol
Barrier: 269 ± 3 kJ/mol

Reactant: O=C([SiH3])CC(=O)C(F)(F)F
Product: O=C([SiH3])/C=C(/O)C(F)(F)F
Reaction energy: 35 ± 3 kJ/mol
Barrier: 278 ± 3 kJ/mol

Reactant: C=C(C)C(=O)CC(=O)c1ccc(Cl)cc1
Product: CC1(C)OC(c2ccc(Cl)cc2)=CC1=O
Reaction energy: -59 ± 4 kJ/mol
Barrier: 265 ± 4 kJ/mol

Reactant: O=CCC(=O)C1CC1
Product: O=CCC1=CCCO1
Reaction energy: -11 ± 1 kJ/mol
Barrier: 231 ± 1 kJ/mol

Reactant: O=CCC(=O)C1CC1
Product: O=C/C=C(/O)C1CC1
Reaction energy: 24 ± 1 kJ/mol
Barrier: 237 ± 1 kJ/mol

Reactant: O=CCC(=O)C1CC1
Product: O=C/C=C(\O)C1CC1
Reaction energy: -11 ± 1 kJ/mol
Barrier: 239 ± 1 kJ/mol

Reactant: O=CCC(=O)C1CC1
Product: O=C(/C=C/O)C1CC1
Reaction energy: 12 ± 1 kJ/mol
Barrier: 256 ± 1 kJ/mol

Reactant: O=CCC(=O)C1CC1
Product: C/C=C/C(=O)CC=O
Reaction energy: -31 ± 1 kJ/mol
Barrier: 261 ± 9 kJ/mol

Reactant: O=CCC(=O)C1CC1
Product: C=C/C=C(\O)CC=O
Reaction energy: 5 ± 1 kJ/mol
Barrier: 265 ± 9 kJ/mol

Reactant: O=CCC(=O)C1CC1
Product: C=CO.O=C=C1CC1
Reaction energy: 202 ± 1 kJ/mol
Barrier: 269 ± 1 kJ/mol

Reactant: O=CCC(=O)C1CC1
Product: CCC1OC=CC1=O
Reaction energy: -66 ± 2 kJ/mol
Barrier: 305 ± 2 kJ/mol

Reactant: O=CCC(=O)C1CC1
Product: OC1CC(=C2CC2)O1
Reaction energy: 147 ± 1 kJ/mol
Barrier: 316 ± 1 kJ/mol

Reactant: O=CCC(=O)C1CC1
Product: C=C(C)C(=O)CC=O
Reaction energy: -30 ± 1 kJ/mol
Barrier: 323 ± 9 kJ/mol

Reactant: O=CCC(=O)C1CC1
Product: C1CC1.O=C=CC=O
Reaction energy: 106 ± 1 kJ/mol
Barrier: 337 ± 1 kJ/mol

Reactant: O=C(CF)CC(=O)C1CO1
Product: O=C(/C=C(\O)C1CO1)CF
Reaction energy: -14 ± 3 kJ/mol
Barrier: 258 ± 3 kJ/mol

Reactant: O=C(CF)CC(=O)C1CO1
Product: O=CCC(=O)CC(=O)CF
Reaction energy: -89 ± 3 kJ/mol
Barrier: 265 ± 9 kJ/mol

Reactant: O=C(CF)CC(=O)C1CO1
Product: O=C(C/C(O)=C\F)C1CO1
Reaction energy: 43 ± 3 kJ/mol
Barrier: 302 ± 3 kJ/mol

Reactant: O=C(CF)CC(=O)C1CO1
Product: O=C(CF)C/C(O)=C1/CO1
Reaction energy: 88 ± 3 kJ/mol
Barrier: 309 ± 3 kJ/mol

Reactant: O=C(CF)CC(=O)C1CO1
Product: C=C(O)CF.O=C=C1CO1
Reaction energy: 262 ± 3 kJ/mol
Barrier: 322 ± 3 kJ/mol

Reactant: O=C(CF)CC(=O)C1CO1
Product: CF.O=C=CC(=O)C1CO1
Reaction energy: 82 ± 3 kJ/mol
Barrier: 383 ± 3 kJ/mol

Reactant: C=C(C)C(=O)CC(=O)C(F)(F)F
Product: C=C1CC(O)(C(F)(F)F)CC1=O
Reaction energy: -56 ± 4 kJ/mol
Barrier: 189 ± 4 kJ/mol

Reactant: C=C(C)C(=O)CC(=O)C(F)(F)F
Product: C=C(C)/C(O)=C/C(=O)C(F)(F)F
Reaction energy: -25 ± 4 kJ/mol
Barrier: 238 ± 4 kJ/mol

Reactant: C=C(C)C(=O)CC(=O)C(F)(F)F
Product: CC1=C(CC(=O)C(F)(F)F)OC1
Reaction energy: 112 ± 4 kJ/mol
Barrier: 238 ± 4 kJ/mol

Reactant: C=C(C)C(=O)CC(=O)C(F)(F)F
Product: C=C1COC(C(F)(F)F)CC1=O
Reaction energy: -5 ± 4 kJ/mol
Barrier: 260 ± 4 kJ/mol

Reactant: C=C(C)C(=O)CC(=O)C(F)(F)F
Product: C=C(C)C(=O)/C=C(\O)C(F)(F)F
Reaction energy: -23 ± 4 kJ/mol
Barrier: 278 ± 4 kJ/mol

Reactant: C=C(C)C(=O)CC(=O)C(F)(F)F
Product: C=C(C)C(=O)/C=C(/O)C(F)(F)F
Reaction energy: 34 ± 4 kJ/mol
Barrier: 278 ± 4 kJ/mol

Reactant: C=C(C)C(=O)CC(=O)C(F)(F)F
Product: C=C1CC1(O)CC(=O)C(F)(F)F
Reaction energy: 145 ± 4 kJ/mol
Barrier: 289 ± 9 kJ/mol

Reactant: C=C(C)C(=O)CC(=O)C(F)(F)F
Product: CC1(C)C(=O)C1C(=O)C(F)(F)F
Reaction energy: 91 ± 4 kJ/mol
Barrier: 307 ± 4 kJ/mol

Reactant: C[Si](C)(C)C(=O)CC(=O)Br
Product: Br.C[Si](C)(C)C(=O)C=C=O
Reaction energy: 90 ± 3 kJ/mol
Barrier: 160 ± 3 kJ/mol

Reactant: C[Si](C)(C)C(=O)CC(=O)Br
Product: C[Si](C)(C)CC(=O)Br.[C-]#[O+]
Reaction energy: -35 ± 3 kJ/mol
Barrier: 176 ± 3 kJ/mol

Reactant: C[Si](C)(C)C(=O)CC(=O)Br
Product: C[Si](C)(C)/C(O)=C\C(=O)Br
Reaction energy: -2 ± 3 kJ/mol
Barrier: 222 ± 3 kJ/mol

Reactant: C[Si](C)(C)C(=O)CC(=O)Br
Product: C[Si](C)(C)C(=O)CBr.[C-]#[O+]
Reaction energy: 41 ± 3 kJ/mol
Barrier: 333 ± 3 kJ/mol

Reactant: C=CC(=O)CC(=O)c1ccc(C#N)cc1
Product: N#Cc1ccc(C2=CC(=O)CCO2)cc1
Reaction energy: -35 ± 4 kJ/mol
Barrier: 319 ± 4 kJ/mol

Reactant: CC(C)(C)C(=O)CC(=O)[SiH3]
Product: C=C(O[SiH3])C(C)(C)C.[C-]#[O+]
Reaction energy: -61 ± 3 kJ/mol
Barrier: 94 ± 3 kJ/mol

Reactant: CC(C)(C)C(=O)CC(=O)[SiH3]
Product: CC(C)(C)C1CC(=O)[SiH2]O1
Reaction energy: -126 ± 3 kJ/mol
Barrier: 188 ± 3 kJ/mol

Reactant: CC(C)(C)C(=O)CC(=O)[SiH3]
Product: C=C(O)C(C)(C)C.O=C=[SiH2]
Reaction energy: 152 ± 3 kJ/mol
Barrier: 205 ± 3 kJ/mol

Reactant: CC(C)(C)C(=O)CC(=O)[SiH3]
Product: CC(C)(C)C(=O)CC1O[SiH2]1
Reaction energy: -11 ± 3 kJ/mol
Barrier: 230 ± 3 kJ/mol

Reactant: CC(C)(C)C(=O)CC(=O)[SiH3]
Product: CC(C)(C)C(=O)/C=C(/O)[SiH3]
Reaction energy: -13 ± 3 kJ/mol
Barrier: 240 ± 3 kJ/mol

Reactant: CC(C)(C)C(=O)CC(=O)[SiH3]
Product: CC(C)(C)/C(O)=C/C(=O)[SiH3]
Reaction energy: -17 ± 3 kJ/mol
Barrier: 244 ± 3 kJ/mol

Reactant: CC(C)(C)C(=O)CC(=O)[SiH3]
Product: CC(C)(C)C(=O)CC(O)=[SiH2]
Reaction energy: 119 ± 3 kJ/mol
Barrier: 260 ± 3 kJ/mol

Reactant: CSC(=O)CC(=O)Br
Product: Br.CSC(=O)C=C=O
Reaction energy: 91 ± 2 kJ/mol
Barrier: 177 ± 3 kJ/mol

Reactant: CSC(=O)CC(=O)Br
Product: C=C=O.CSC(=O)Br
Reaction energy: 115 ± 2 kJ/mol
Barrier: 221 ± 2 kJ/mol

Reactant: CSC(=O)CC(=O)Br
Product: CS/C(O)=C/C(=O)Br
Reaction energy: 17 ± 2 kJ/mol
Barrier: 242 ± 3 kJ/mol

Reactant: CSC(=O)CC(=O)Br
Product: COC(=S)CC(=O)Br
Reaction energy: 53 ± 2 kJ/mol
Barrier: 266 ± 2 kJ/mol

Reactant: CSC(=O)CC(=O)Br
Product: CSC(=O)/C=C(/O)Br
Reaction energy: 63 ± 2 kJ/mol
Barrier: 290 ± 2 kJ/mol

Reactant: CSC(=O)CC(=O)Br
Product: CSC(=O)/C=C(\O)Br
Reaction energy: 22 ± 2 kJ/mol
Barrier: 292 ± 2 kJ/mol

Reactant: CSC(=O)CC(=O)Br
Product: CSC(=O)C(Br)C=O
Reaction energy: 54 ± 2 kJ/mol
Barrier: 345 ± 3 kJ/mol

Reactant: CS(=O)C(=O)CC(=O)C#N
Product: C[S+](O)C(=O)/C=C(\[O-])C#N
Reaction energy: -22 ± 3 kJ/mol
Barrier: 91 ± 3 kJ/mol

Reactant: CS(=O)C(=O)CC(=O)C#N
Product: CS(=O)C(=O)/C=C(\O)C#N
Reaction energy: -19 ± 3 kJ/mol
Barrier: 259 ± 3 kJ/mol

Reactant: CC#CC(=O)CC(=O)C(C)C
Product: CC#CC(=O)/C=C(/O)C(C)C
Reaction energy: 23 ± 2 kJ/mol
Barrier: 243 ± 2 kJ/mol

Reactant: CC#CC(=O)CC(=O)C(C)C
Product: CC#C[C@]1(O)CC(=O)[C@@H](C)C1
Reaction energy: -26 ± 2 kJ/mol
Barrier: 344 ± 2 kJ/mol

Reactant: CC#CC(=O)CC(=O)C(C)C
Product: CC1=C=C(O)CC(=O)C(C)C1
Reaction energy: 5 ± 2 kJ/mol
Barrier: 352 ± 2 kJ/mol

Reactant: CC#CC(=O)CC(=O)C(C)C
Product: C=CC.CC#CC(=O)CC=O
Reaction energy: 132 ± 2 kJ/mol
Barrier: 368 ± 2 kJ/mol